Lowest calculated barriers found (gas phase, electronic energies; products apart; closed-shell steps only)

reactant: [C-]#[N+]NC(=C)C
product: C=C(C)[NH+]1[C-]=N1
reaction energy: 100 ± 2 kJ/mol
barrier: 121 ± 2 kJ/mol

reactant: [C-]#[N+]NC(=C)C
product: C=C1CC=NN1
reaction energy: -126 ± 2 kJ/mol
barrier: 218 ± 2 kJ/mol

reactant: [C-]#[N+]NC(=C)C
product: [C-]#[N+]N=C(C)C
reaction energy: -49 ± 2 kJ/mol
barrier: 245 ± 2 kJ/mol

reactant: [C-]#[N+]NC(=C)C
product: C=C(C)N1C=N1
reaction energy: 76 ± 2 kJ/mol
barrier: 248 ± 2 kJ/mol

reactant: [C-]#[N+]NC(=C)C
product: C#[N+][NH-].C=C=C
reaction energy: 203 ± 2 kJ/mol
barrier: 313 ± 2 kJ/mol


reactant: CO[C@H](N)[C@@H]([SiH3])S
product: CO/C=C(/[SiH3])S.N
reaction energy: 66 ± 2 kJ/mol
barrier: 271 ± 2 kJ/mol

reactant: CO[C@H](N)[C@@H]([SiH3])S
product: CN.O=CC([SiH3])S
reaction energy: 53 ± 2 kJ/mol
barrier: 304 ± 2 kJ/mol

reactant: CO[C@H](N)[C@@H]([SiH3])S
product: C.NC(=O)C([SiH3])S
reaction energy: -74 ± 2 kJ/mol
barrier: 416 ± 2 kJ/mol


reactant: CB1O[SiH](C)CCC1(C)C
product: CBO[SiH](C)CC=C(C)C
reaction energy: 90 ± 3 kJ/mol
barrier: 203 ± 3 kJ/mol

reactant: CB1O[SiH](C)CCC1(C)C
product: C=C(C)CC[SiH](C)OBC
reaction energy: 107 ± 3 kJ/mol
barrier: 212 ± 3 kJ/mol

reactant: CB1O[SiH](C)CCC1(C)C
product: C=[SiH]OB(C)C(C)(C)CC
reaction energy: 219 ± 3 kJ/mol
barrier: 394 ± 3 kJ/mol

reactant: CB1O[SiH](C)CCC1(C)C
product: C=C(C)B(C)O[SiH](C)CC
reaction energy: 65 ± 3 kJ/mol
barrier: 453 ± 3 kJ/mol

reactant: CB1O[SiH](C)CCC1(C)C
product: CB1O[Si](C)(C)CC1(C)C
reaction energy: -37 ± 3 kJ/mol
barrier: 456 ± 9 kJ/mol

reactant: CB1O[SiH](C)CCC1(C)C
product: C.CB1O[SiH]=CCC1(C)C
reaction energy: 240 ± 3 kJ/mol
barrier: 457 ± 3 kJ/mol


reactant: CC(=N)[C@]1(Br)OC[C@@]1(S)Cl
product: C[C@@]1(N)S[C@@]2(Cl)CO[C@@]12Br
reaction energy: -14 ± 3 kJ/mol
barrier: 75 ± 3 kJ/mol

reactant: CC(=N)[C@]1(Br)OC[C@@]1(S)Cl
product: CC(=N)C1(Br)OCC1=S.Cl
reaction energy: 49 ± 3 kJ/mol
barrier: 230 ± 3 kJ/mol

reactant: CC(=N)[C@]1(Br)OC[C@@]1(S)Cl
product: C=C(S)Cl.CC(=N)C(=O)Br
reaction energy: -8 ± 3 kJ/mol
barrier: 271 ± 3 kJ/mol

reactant: CC(=N)[C@]1(Br)OC[C@@]1(S)Cl
product: COC(Br)(C(C)=N)C(=S)Cl
reaction energy: -2 ± 3 kJ/mol
barrier: 327 ± 3 kJ/mol